Computed reactions, easiest found (gas phase, electronic energies; products apart; ±2 kJ/mol)

product, barrier, reaction energy (kJ/mol)

# CC(=C=O)CCNO
CC1=C([O-])[NH+](O)CC1	13	-16
CC(=C=O)CC=N.O	260	-107

---

# CC(C)(Cl)C(F)CO
C=C(C)C(F)CO.Cl	226	+83
CC(C)(Cl)/C=C/O.F	273	+44
C=C(F)C(C)(C)Cl.O	315	+51
CC(C)(Cl)C(F)C=O.[H][H]	403	+117
C=O.CC(C)(Cl)CF	446	+84